Easiest reactions found, calculated (gas phase, electronic energies; reactants and products apart; closed-shell steps only; machine-learned potential, ±3 kJ/mol)

reaction, reaction energy, barrier (kJ/mol)
C=C=CC1(C)NOCC1=C>>C#CC.C=C1CON=C1C,+12,174
C=C=CC1(C)NOCC1=C>>C#C[C@@H]1[C@]2(C)CON[C@]12C,+21,244
C=C=CC1(C)NOCC1=C>>C=C1CON2C(C)=CC12C,-27,355
C=C(C)C(C)/N=N\C=N>>C=C(C)/C(C)=N/N=C\N,-130,168
CC(=O)N1SS1.O/C=C/CS>>C[C@@](O)([C@H](C=O)CS)N1SS1,-70,87
CC(=O)N1SS1.O/C=C/CS>>CC(O)(SC/C=C/O)N1SS1,-32,148
CC(=O)N1SS1.O/C=C/CS>>C=C(OC(O)CCS)N1SS1,-11,162
CC(=O)N1SS1.O/C=C/CS>>CC(O)(O/C=C/CS)N1SS1,-22,171
CC(=O)N1SS1.O/C=C/CS>>C[C@@H](O[C@H](C=O)CS)N1SS1,-21,214